Computed reactant, transition state and product (electronic energies, gas phase; from a machine-learned potential, ±0.6 kcal/mol)

N#CC1(SS)CO1 → N#CC(CO)=S=S

Reactant (Å):
N -1.684 0.807 2.015
C -0.886 0.499 1.236
C 0.115 0.098 0.266
S 0.003 -1.583 -0.316
S -1.869 -1.614 -1.122
C 1.443 0.728 0.291
O 0.462 1.099 -0.678
H -1.551 -1.110 -2.324
H 2.281 0.165 -0.099
H 1.648 1.471 1.048

Transition state (Å), 45.1 kcal/mol above it:
N -1.577 0.823 2.184
C -0.865 0.362 1.395
C 0.109 -0.233 0.539
S -0.022 -1.858 -0.010
S -1.630 -1.466 -1.203
C 1.142 0.603 -0.096
O 0.033 0.827 -0.973
H -0.626 -0.078 -1.381
H 1.968 0.059 -0.540
H 1.428 1.523 0.404

Product (Å), at -9.4 kcal/mol:
N -2.180 0.918 1.415
C -1.280 0.404 0.894
C -0.194 -0.244 0.263
S -0.303 -1.823 -0.224
S -1.977 -2.656 0.167
C 1.090 0.490 -0.023
O 0.901 1.561 -0.921
H 0.607 1.207 -1.764
H 1.831 -0.227 -0.385
H 1.466 0.933 0.897

Bond lengths, start to saddle to product (Å; atoms in order): C3–O7 1.42, 1.85, 2.42; S5–H8 1.34, 1.72, 5.03; O7–H8 3.41, 1.19, 0.96


C=C=C/C(NC)=C(\N)Cl → C=C/C=C(/NC)C(=N)Cl ([1,5] hydrogen shift)

Reactant (Å):
C -1.979 -0.290 -2.351
C -1.526 -0.177 -1.130
C -1.093 -0.036 0.104
C 0.277 -0.195 0.606
N 0.522 0.499 1.812
C 0.509 1.955 1.684
C 1.186 -0.999 0.015
N 1.048 -1.729 -1.160
Cl 2.760 -1.194 0.721
H -2.015 0.567 -3.011
H -2.330 -1.237 -2.739
H -1.819 0.233 0.864
H 1.398 0.194 2.212
H -0.470 2.279 1.334
H 0.679 2.397 2.663
H 1.262 2.329 0.985
H 0.114 -1.691 -1.541
H 1.387 -2.676 -1.078

Transition state (Å), 23.8 kcal/mol above it:
C -1.915 -0.468 -2.356
C -1.193 -0.666 -1.252
C -0.810 0.064 -0.134
C 0.435 -0.055 0.494
N 0.701 0.628 1.690
C 0.302 2.026 1.754
C 1.276 -1.084 0.046
N 1.049 -1.747 -1.084
Cl 2.508 -1.669 1.124
H -2.179 0.527 -2.699
H -2.215 -1.296 -2.985
H -1.577 0.598 0.420
H 1.659 0.501 1.974
H -0.780 2.115 1.820
H 0.719 2.460 2.659
H 0.644 2.605 0.889
H -0.156 -1.626 -1.306
H 1.446 -2.682 -1.072

Product (Å), at -21.1 kcal/mol:
C -2.338 -0.383 -1.979
C -1.202 -0.725 -1.354
C -0.600 0.111 -0.340
C 0.529 -0.127 0.375
N 0.938 0.680 1.421
C 0.328 1.971 1.618
C 1.386 -1.308 0.125
N 1.552 -1.843 -1.003
Cl 2.226 -1.925 1.564
H -2.846 0.547 -1.758
H -2.779 -1.024 -2.728
H -1.149 1.013 -0.101
H 1.913 0.616 1.655
H -0.714 1.854 1.916
H 0.853 2.481 2.420
H 0.359 2.594 0.718
H -0.710 -1.650 -1.614
H 2.163 -2.653 -0.950

Bond lengths, start to saddle to product (Å; atoms in order): N8–H17 1.01, 1.23, 2.35; C2–H17 2.27, 1.41, 1.08